Isomers, calculated energies in kcal/mol (electronic energies, gas phase; best shapes found; ±0.6 kcal/mol)

isomer,energy
N#CCCCB(O)O,0.0
OB1CCCC(O)=N1,6.0
OB(O)N=C1CCC1,8.1
N=C1CCC1B(O)O,16.1
N=C=CCCB(O)O,26.9
N=C1CC1CB(O)O,33.3
OB(O)C1CC[C]N1,40.2